Calculated reactions and barriers (electronic energies, gas phase; reactants and products apart; closed-shell steps only; machine-learned potential)

NSC1=NC[S:1]1.O=NC=[C:2]=CF → NSC1=NC[S+:1]1[C:2](/C=N\[O-])=C/F (addition): formed S1–C2; activation energy 31 ± 4 kJ/mol, ΔE = 0 ± 4 kJ/mol

NS[C:1]1=N[CH2:2]S1.O=N[CH:3]=[C:4]=CF → NS[C@:1]1([C@@H:3](N=O)/[CH:4]=C/F)N=[CH:2]S1 (addition): broken C2–H5; formed C1–C3, H5–C4; activation energy 93 ± 4 kJ/mol, ΔE = -163 ± 4 kJ/mol

NS[C:1]1=N[CH2:2]S1.O=N[CH:3]=[C:4]=CF → NS[C@@:1]1([C@H:3](N=O)/[CH:4]=C\F)N=[CH:2]S1 (addition): broken C2–H5; formed C1–C3, H5–C4; activation energy 115 ± 9 kJ/mol, ΔE = -162 ± 4 kJ/mol

FC=[C:4]=CN=[O:3].NS[C:1]1=[N:2]CS1 → NS[C:1]12SC[N:2]1[O:3]N=C/[C:4]2=C\F ([4+2] cycloaddition): formed C1–C4, N2–O3; activation energy 131 ± 4 kJ/mol, ΔE = -127 ± 4 kJ/mol

---

N[C:1]#[N:2].[ClH:3] → N[C:1](=[NH:2])[Cl:3] (addition): broken Cl3–H4; formed C1–Cl3, N2–H4; activation energy 111 ± 1 kJ/mol, ΔE = -59 ± 1 kJ/mol

---

CC(C)(Br)[CH2:1][Br:2].F[C:4]#[N:3] → CC(C)(Br)[CH2:1]/[N:3]=[C:4](/F)[Br:2] (two become one): broken C1–Br2; formed C1–N3, Br2–C4; activation energy 283 ± 3 kJ/mol, ΔE = -104 ± 3 kJ/mol

CC(C)(Br)[CH2:1]Br.F[C:3]#[N:2] → CC(C)(Br)[CH:1](Br)[C:3](F)=[NH:2] (addition): broken C1–H4; formed C1–C3, H4–N2; activation energy 326 ± 3 kJ/mol, ΔE = -129 ± 3 kJ/mol

---

CC[C:1]#[N:2].[ClH:3] → CC[C:1](=[NH:2])[Cl:3] (addition): broken Cl3–H4; formed C1–Cl3, N2–H4; activation energy 146 ± 1 kJ/mol, ΔE = -15 ± 2 kJ/mol

N#C[CH2:1][CH3:2].[ClH:3] → N#C[CH2:1][Cl:3].[CH4:2] (exchange): broken C1–C2, Cl3–H4; formed C1–Cl3, C2–H4; activation energy 421 ± 1 kJ/mol, ΔE = 44 ± 1 kJ/mol

C[CH2:2][C:1]#N.[ClH:3] → C[CH3:2].N#[C:1][Cl:3] (exchange): broken C1–C2, Cl3–H4; formed C1–Cl3, C2–H4; activation energy 434 ± 2 kJ/mol, ΔE = 83 ± 1 kJ/mol